Loss of acetaldehyde, calculated (gas phase, electronic energies; products apart; closed-shell steps only)

(reaction energy; kcal/mol)
CC(=O)OCCN(C)C | CC=O.CN(C)CC=O | 31.1 ± 0.6
CCOC(C)=O | CC=O.C[C]O | 81.1 ± 0.2
CC(=O)OCCC1CCC1 | CC=O.O=CCC1CCC1 | 30.2 ± 0.4
C=C(CC)[C@](C)(Cl)[C@H](C)O | C=C(CC)C(C)Cl.CC=O | 14.2 ± 0.7
CCOC(C)=O | C1CO1.CC=O | 56.6 ± 0.2
CC(=O)CCCOC(C)=O | C=CCOC(C)=O.CC=O | 33.2 ± 0.4
CC(=O)OCCc1ccccc1 | CC=O.O=CCc1ccccc1 | 31.2 ± 0.5
CC/N=C(\C)C(C)OCC | C/C=C(\C)NCC.CC=O | 10.0 ± 0.7
CC(=O)OCCO | CC(=O)O.CC=O | 2.5 ± 0.3
COC(=O)CCOC(C)=O | CC=O.COC(=O)CC=O | 32.1 ± 0.4
C=C(Cl)OC(C)Cl | C=C(Cl)Cl.CC=O | 13.8 ± 0.5
CC(=O)OCC[Si](C)(C)C | CC=O.C[Si](C)(C)CC=O | 27.4 ± 0.7